Calculated reaction path (gas phase, electronic energies; from a machine-learned potential, ±3 kJ/mol)

CC(C)(C)C(N)(C#N)C[SiH3] → C=C(C#N)C(C)(C)C.N[SiH3]

26
reactant, positions in Å
C -0.01 -0.59 -0.03
N 0.61 -1.39 1.02
C 0.15 -1.36 -1.28
N 0.29 -1.93 -2.28
C -1.51 -0.52 0.29
C 0.65 0.82 -0.26
C 0.52 1.68 1.00
C -0.03 1.54 -1.42
C 2.14 0.66 -0.58
Si -2.22 -2.19 0.82
H 1.59 -1.55 0.84
H 0.54 -0.92 1.91
H -2.07 -0.15 -0.57
H -1.67 0.18 1.10
H 1.05 2.62 0.85
H 0.96 1.20 1.88
H -0.52 1.93 1.22
H -1.07 1.76 -1.21
H 0.48 2.49 -1.60
H 0.03 0.96 -2.34
H 2.69 0.24 0.26
H 2.57 1.63 -0.80
H 2.29 0.02 -1.45
H -3.69 -2.10 0.67
H -1.93 -2.45 2.24
H -1.71 -3.28 -0.02

26
transition state, 192 kJ/mol above the reactant
C -0.28 -0.39 -0.44
N 0.23 -1.45 1.00
C 0.22 -1.23 -1.52
N 0.63 -1.90 -2.38
C -1.70 -0.45 -0.28
C 0.53 0.90 -0.28
C 0.13 1.67 0.97
C 0.21 1.76 -1.51
C 2.03 0.63 -0.25
Si -1.43 -2.22 1.18
H 1.01 -2.12 0.99
H 0.42 -0.80 1.76
H -2.27 -0.92 -1.07
H -2.17 0.41 0.18
H 0.64 2.63 0.97
H 0.42 1.16 1.89
H -0.94 1.87 1.01
H -0.85 2.02 -1.53
H 0.79 2.69 -1.47
H 0.46 1.24 -2.43
H 2.32 0.05 0.62
H 2.57 1.58 -0.20
H 2.36 0.10 -1.14
H -2.54 -1.64 1.97
H -0.92 -3.22 2.19
H -1.74 -3.09 0.03

26
product, -9 kJ/mol relative to the reactant
C -0.68 -0.04 -0.97
N 1.01 -2.03 2.07
C -0.19 -0.94 -1.98
N 0.24 -1.65 -2.79
C -1.85 -0.34 -0.38
C 0.18 1.18 -0.70
C -0.37 1.98 0.47
C 0.20 2.05 -1.96
C 1.61 0.72 -0.38
Si -0.53 -2.79 2.05
H 1.75 -2.43 1.51
H 1.39 -1.68 2.93
H -2.40 -1.23 -0.65
H -2.26 0.29 0.39
H 0.28 2.84 0.65
H -0.40 1.38 1.38
H -1.37 2.36 0.26
H -0.81 2.41 -2.20
H 0.85 2.91 -1.81
H 0.57 1.49 -2.82
H 1.62 0.09 0.51
H 2.24 1.59 -0.20
H 2.03 0.16 -1.21
H -1.55 -1.81 2.46
H -0.66 -3.96 2.95
H -0.78 -3.24 0.67

Bond lengths, start to saddle to product (Å; atoms in order): C1-N2 1.47, 1.87, 4.01; C5-Si10 1.89, 2.32, 3.70; N2-Si10 2.95, 1.85, 1.72